Lowest calculated barriers found (gas phase, no zero-point energy; reactants and products apart; ±4 kJ/mol)

From CSC(C)=O.CSC1C=C1
* CSC1=C[C@H]1O[C@H](C)SC, barrier 178 kJ/mol; energy change -12 kJ/mol
* CS[C@H]1C=C1[C@](C)(O)SC, barrier 285 kJ/mol; energy change -27 kJ/mol

* * *

From C/C=C/C(F)Cl.SP1C=CCC1
* C=C[C@H]([C@H]1CCP(S)C1)[C@H](F)Cl, barrier 142 kJ/mol; energy change -82 kJ/mol
* C=C[C@H]([C@@H]1CCP(S)C1)[C@@H](F)Cl, barrier 143 kJ/mol; energy change -85 kJ/mol
* CC[C@H]([C@@H](F)Cl)[C@@H]1C=CCP1S, barrier 148 kJ/mol; energy change -90 kJ/mol
* C[C@H](/C=C(\F)Cl)[C@H]1CCP(S)C1, barrier 152 kJ/mol; energy change -76 kJ/mol
* C[C@H](/C=C(\F)Cl)[C@@H]1CCP(S)C1, barrier 156 kJ/mol; energy change -81 kJ/mol
* C[C@H](/C=C(/F)Cl)[C@H]1CCP(S)C1, barrier 159 kJ/mol; energy change -81 kJ/mol
* CC[C@@H]([C@@H](F)Cl)[C@H]1C=CCP1S, barrier 164 kJ/mol; energy change -84 kJ/mol
* C/C=C/C(F)Cl.S=[PH]1C=CCC1, barrier 217 kJ/mol; energy change -16 kJ/mol